Calculated reactions (electronic energies, gas phase; ±0.04 eV)

Reactant: C=NC(O)(C#CC#N)CCC
Product: C=N.CCCC(=O)C#CC#N
Barrier: 1.83 eV

Reactant: C=NC(O)(C#CC#N)CCC
Product: C=CC.C=NC(O)=C=CC#N
Barrier: 2.59 eV

Reactant: C=NC(O)(C#CC#N)CCC
Product: C#CC#N.C=NC(=O)CCC
Barrier: 2.78 eV

Reactant: C=NC(O)(C#CC#N)CCC
Product: C=NC(=O)C#CC#N.CCC
Barrier: 3.82 eV


Reactant: O=C(Cc1cccs1)C([O-])CCO
Product: [O-]/C(=C/c1cccs1)C(O)CCO
Barrier: 0.72 eV

Reactant: O=C(Cc1cccs1)C([O-])CCO
Product: [O-]/C(=C\c1cccs1)C(O)CCO
Barrier: 0.95 eV

Reactant: O=C(Cc1cccs1)C([O-])CCO
Product: O=C1C/C(=C\C=C/[S-])OC1CCO
Barrier: 1.63 eV

Reactant: O=C(Cc1cccs1)C([O-])CCO
Product: O=C(Cc1cccs1)C(O)[CH-]CO
Barrier: 2.17 eV

Reactant: O=C(Cc1cccs1)C([O-])CCO
Product: [O-]/C(Cc1cccs1)=C(/O)CCO
Barrier: 2.18 eV

Reactant: O=C(Cc1cccs1)C([O-])CCO
Product: [CH-]=CSC1=COC(CCO)C(=O)C1
Barrier: 3.07 eV